Lowest calculated barriers found (gas phase, no zero-point energy; reactants and products apart; closed-shell steps only; ±0.7 kcal/mol)

C/N=C/B(O)O

| product | reaction energy (kcal/mol) | barrier (kcal/mol) | kind |
|---|---|---|---|
| [CH]N(C)B(O)O | 20.8 | 34.8 | [1,2] shift of a group |
| C=[NH+]C=[B-](O)O | 24.6 | 69.3 | [1,2] hydrogen shift |
| C=NC.O=BO | 30.4 | 75.2 |  |

C[C@]1(NO)N[C@H](O)P1CCN

| product | reaction energy (kcal/mol) | barrier (kcal/mol) | kind |
|---|---|---|---|
| C[C@]1(O)N[C@H](O)P(CCN)N1 | -57.0 | 46.5 |  |
| C/C(=N\O)NC(O)PCCN | -10.9 | 47.0 |  |
| CC(NO)(NC=O)PCCN | -13.5 | 48.7 |  |
| CC1(NO)N=CP1CCN.O | 16.2 | 57.2 | loss of water |
| C[C@]1([N-]O)[NH2+][C@H](O)P1CCN | 53.8 | 65.7 | [1,3] hydrogen shift |
| CC(N)(NO)P(C=O)CCN | -4.5 | 82.2 |  |

C/N=C/OC.P

| product | reaction energy (kcal/mol) | barrier (kcal/mol) | kind |
|---|---|---|---|
| CNC(P)OC | -5.7 | 43.5 | addition |
| C/N=C/P.CO | 6.0 | 70.3 |  |

C=NO[C@H]([SiH3])[C@@](C)(O)CO

| product | reaction energy (kcal/mol) | barrier (kcal/mol) | kind |
|---|---|---|---|
| C[C@@]1(CO)OCNO[C@@H]1[SiH3] | -0.6 | 64.0 |  |
| C=N.CC(O)(CO)C(=O)[SiH3] | -16.4 | 68.6 |  |
| CC(O)(C=[SiH2])CO.CN=O | 44.9 | 69.1 |  |
| C=NOC([SiH3])C(=C)CO.O | 17.7 | 70.0 | loss of water |